Loss of water: 6 computed examples (gas phase, electronic energies; products apart; closed-shell steps only; machine-learned potential)

(barrier, reaction energy; kJ/mol)
CC(C)(C)C(=N)CCO | C=CC(=N)C(C)(C)C.O | 278 ± 3 | 49 ± 3
CC(N)(O)CC(=O)O | CC(=N)CC(=O)O.O | 244 ± 2 | 56 ± 2
NCCC(N)(O)c1ccco1 | N=C(CCN)c1ccco1.O | 227 ± 3 | 47 ± 3
NC(O)([SiH3])CC(=O)O | NC(=O)CC(=O)[SiH3].O | 237 ± 2 | 36 ± 2
NC(O)(CC(F)(F)F)C(F)F | N/C(=C/C(F)(F)F)C(F)F.O | 257 ± 3 | 76 ± 3
NC(O)CO | NC1CO1.O | 313 ± 2 | 111 ± 1